Calculated reactions, lowest barriers found (gas phase, no zero-point energy; reactants and products apart; machine-learned potential, ±3 kJ/mol)

NCC[C@@]12N=C(C=O)[C@@H]1[C@@H]2N

| product | barrier (kJ/mol) | reaction energy (kJ/mol) |
|---|---|---|
| N=CC1(CCN)C=C(C=O)N1 | 85 | -62 |
| NCCC1=NC(C=O)=CC1N | 99 | -184 |
| NCC[C@]12C=C(C=O)N1[C@H]2N | 117 | 23 |

---

C=C=C(N)/C(=C/[SiH3])CCl

| product | barrier (kJ/mol) | reaction energy (kJ/mol) |
|---|---|---|
| C=C1C(N)=C(CCl)C1[SiH3] | 136 | -41 |
| CC1=C(N)C1(C=[SiH2])CCl | 231 | 128 |
| C=C=C(N)C(=C)C=[SiH2].Cl | 246 | 141 |
| C=C=C(N)/C(C)=C/[SiH2]Cl | 316 | -169 |

---

C=C1OC1BN.COC(N)C#N

| product | barrier (kJ/mol) | reaction energy (kJ/mol) |
|---|---|---|
| COC(N)=C=NC[C@@H]1O[C@@H]1BN | 214 | 35 |
| CO[C@@H](C#N)NC[C@H]1O[C@H]1BN | 381 | -83 |
| C[C@@]1(CO[C@@H](N)C#N)O[C@H]1BN | 393 | -136 |